Calculated reactions and barriers (gas phase, no zero-point energy; products in contact)

C1N[N:2](S[SH:1])CO1 → C1N[NH+:2](S[S-:1])CO1 ([1,3] hydrogen shift): broken S1–H3; formed N2–H3; barrier 36.8 ± 0.5 kcal/mol   ΔE 15.4 ± 0.5 kcal/mol

S[S:1][N:2]1COCN1 → C1[NH+]=[N:2]CO1.S[S-:1] (dissociation): broken S1–N2; barrier 38.7 ± 2.1 kcal/mol   ΔE 35.3 ± 2.1 kcal/mol

C1N(S[SH:1])N[CH2:3][O:2]1 → C(N([NH+]=[CH2:3])S[S-:1])[OH:2] (rearrangement): broken S1–H4, O2–C3; formed O2–H4; barrier 41.4 ± 0.5 kcal/mol   ΔE 24.4 ± 0.5 kcal/mol